Calculated reactions (electronic energies, gas phase)

Reactant: C=C(CC)C(C)(OC)C(C)=O
Product: C=O.CC/C(C)=C(\C)C(C)=O
Barrier: 48.5 ± 0.4 kcal/mol

Reactant: C=C(CC)C(C)(OC)C(C)=O
Product: C=O.CC/C(C)=C(/C)C(C)=O
Barrier: 49.7 ± 0.4 kcal/mol

Reactant: C=C(CC)C(C)(OC)C(C)=O
Product: C=C=O.CC/C(C)=C(\C)OC
Barrier: 66.4 ± 2.0 kcal/mol

Reactant: C=C(CC)C(C)(OC)C(C)=O
Product: C/C=C1\CO[C@@H](C)[C@]1(C)OC
Barrier: 75.7 ± 2.0 kcal/mol

Reactant: C=C(CC)C(C)(OC)C(C)=O
Product: C=C(OC)C(C)=O.C=CCC
Barrier: 84.8 ± 2.0 kcal/mol